Calculated relative energies of isomers, kcal/mol (gas phase, no zero-point energy; best shapes found; from a machine-learned potential, ±0.6 kcal/mol)

isomer,energy
CC(Br)C(O)=C1CCCC1,0
C=C1C[C@@H](C)O[C@@H]1[C@@H](C)Br,9
C=CCC(=C)[C@H](O)[C@@H](C)Br,21
C=CC[C@@]1(C)O[C@@H]1[C@@H](C)Br,27

isomer,energy
C=C1C=C(C)C(C)C1,0
C=C(/C=C/C)/C=C/C,19
C/C=C/C1=CC(C)C1,25
C=C1C=C(C)C1CC,27

isomer,energy
CC[C@]1(C)NPN[C@@H]1C,0
CC[C@]1(C)[C@H](C)NP1N,2
C/C=C(/C)C(C)NPN,9
CC[C@]1(C)[C@H](C)N1PN,20

isomer,energy
CC#C/C(=C/C)CCC=O,0
C=CC(=C=CC)CCC=O,2
C=C[C@]1(C#CC)CC[C@@H]1O,18

isomer,energy
CC[C@H]1NO[C@H](O)C1(C)C,0
CCC(NO)C(C)(C)C=O,9
CCC([NH2+][O-])C(C)(C)C=O,26

isomer,energy
CC1=C(C=O)CSC1,0
CC1=CSCC1C=O,4
CC1=CSC/C1=C/O,9
C/C(C=S)=C1/CC1O,45